Calculated barriers (gas phase, no zero-point energy; closed-shell steps only; ±0.5 kcal/mol)

From CCC(=C=C=NC)CC
→ C=C.CCC#C/C=N/C: Ea = 54 kcal/mol  (loss of ethylene)
→ C=N[C]C=C(CC)CC: Ea = 56 kcal/mol  ([1,4] hydrogen shift)
→ C/C=C(\C#CNC)CC: Ea = 67 kcal/mol  ([1,5] hydrogen shift)

* * *

From C[BH-](C)[N+](C)(C)C(C)=O
→ C.CB(C)N(C)C(C)=O: Ea = 76 kcal/mol  (loss of methane)

* * *

From FC(F)C([SiH3])P
→ F/C=C/P.F[SiH3]: Ea = 39 kcal/mol
→ F.F/C=C(\[SiH3])P: Ea = 62 kcal/mol  (loss of hydrogen fluoride)
→ F.F/C=C(/[SiH3])P: Ea = 63 kcal/mol  (loss of hydrogen fluoride)
→ F/C=C/[SiH3].FP: Ea = 64 kcal/mol
→ F.F[C@H]1P[C@H]1[SiH3]: Ea = 69 kcal/mol  (loss of hydrogen fluoride)
→ FC(F)C1[SiH2]P1.[H][H]: Ea = 73 kcal/mol  (loss of hydrogen)

* * *

From O=C1[C@H](F)C[C@@H]2C[C@@]1(O)O2
→ O=C1C[C@H](O)C[C@@H](F)C1=O: Ea = 51 kcal/mol
→ C[C@H]1C[C@@H](F)C(=O)C(=O)O1: Ea = 83 kcal/mol